Computed reactions and their energies (electronic energies, gas phase; reactants and products apart; machine-learned potential, ±2 kJ/mol)

**COCC(C)Br.Cl**

| product | reaction energy (kJ/mol) | kind |
|---|---|---|
| CC(Br)CCl.CO | -8 |  |
| CC(Br)CO.CCl | -20 |  |